Easiest reactions found, calculated (electronic energies, gas phase; reactants and products apart; closed-shell steps only)

reaction, barrier, reaction energy (kcal/mol)
CC(C)(C)N[C@H](C(=O)O)[C@H]1CO1 >> CC(C)(C)N/C(=C/CO)C(=O)O  57 ± 1  -15 ± 1
CC(C)(C)N[C@H](C(=O)O)[C@H]1CO1 >> CC(=O)C(NC(C)(C)C)C(=O)O  61 ± 2  -29 ± 1
CC(C)(C)N[C@H](C(=O)O)[C@H]1CO1 >> CC(C)(C)NCC1CO1.O=C=O  85 ± 1  -6 ± 1
CC(C)(C)N[C@H](C(=O)O)[C@H]1CO1 >> C.CC(C)=N[C@H](C(=O)O)[C@H]1CO1  102 ± 1  13 ± 1
C1=CCC=C1.O=C1C=CC(=O)C(Cl)=C1 >> O=C1C(Cl)=CC(=O)[C@@H]2[C@H]1[C@H]1C=C[C@@H]2C1  12 ± 1  -25 ± 1
C1=CCC=C1.O=C1C=CC(=O)C(Cl)=C1 >> O=C1CC(C2C=CC=C2)C(=O)C=C1Cl  27 ± 1  -21 ± 1
C1=CCC=C1.O=C1C=CC(=O)C(Cl)=C1 >> O=C1C=CC2=C(Cl)[C@H]1[C@H]1C=CC[C@H]1O2  53 ± 1  33 ± 1
C1=CCC=C1.O=C1C=CC(=O)C(Cl)=C1 >> O=C1C(Cl)=CC2=C[C@H]1[C@@H]1C=CC[C@@H]1O2  54 ± 1  40 ± 1
C1=CCC=C1.O=C1C=CC(=O)C(Cl)=C1 >> O=C1C=CC(O)=CC1(Cl)C1=CCC=C1  85 ± 1  -12 ± 1
C=CCNC(O)C(=O)O >> C=CCN.O=CC(=O)O  38 ± 1  18 ± 1
C=CCNC(O)C(=O)O >> C=CC.N=C(O)C(=O)O  48 ± 1  3 ± 1
C=CCNC(O)C(=O)O >> C=CCNC=O.O.[C-]#[O+]  54 ± 1  10 ± 1
C=CCNC(O)C(=O)O >> C=CC/N=C\C(=O)O.O  63 ± 1  15 ± 1
Cl.NC(=O)C1=CC(=O)C=CC1=O >> N/C(O)=C1\C(=O)C=CC(=O)C1Cl  6 ± 1  -4 ± 1
Cl.NC(=O)C1=CC(=O)C=CC1=O >> NC(O)(Cl)C1=CC(=O)C=CC1=O  13 ± 1  7 ± 1
Cl.NC(=O)C1=CC(=O)C=CC1=O >> NC(=O)C1=CC(O)(Cl)C=CC1=O  24 ± 1  -5 ± 1
Cl.NC(=O)C1=CC(=O)C=CC1=O >> NC(=O)C1=CC(=O)C=CC1(O)Cl  31 ± 1  -6 ± 1
Cl.NC(=O)C1=CC(=O)C=CC1=O >> NC(=O)[C@H]1C(=O)C=CC(=O)[C@@H]1Cl  46 ± 1  -9 ± 1
Cl.NC(=O)C1=CC(=O)C=CC1=O >> NC(=O)C1=C(O)C=CC(=O)C1Cl  46 ± 1  -13 ± 1
Cl.NC(=O)C1=CC(=O)C=CC1=O >> NC(=O)C1=CC(=O)CC(Cl)C1=O  48 ± 1  -11 ± 1
Cl.NC(=O)C1=CC(=O)C=CC1=O >> NC(=O)C1(Cl)CC(=O)C=CC1=O  48 ± 1  -8 ± 1
C#CNC(Cl)C(=O)O >> C=C1NC(Cl)C(=O)O1  40 ± 1  -29 ± 1
C#CNC(Cl)C(=O)O >> C#C/N=C/C(=O)O.Cl  40 ± 1  16 ± 1
C#CNC(Cl)C(=O)O >> N=C=CO/C(O)=C\Cl  60 ± 1  28 ± 1
C#CNC(Cl)C(=O)O >> C#CNC(Cl)=C(O)O  78 ± 1  23 ± 1
C1NN2CC1O2 >> C=NNCC=O  9 ± 1  -42 ± 1